Calculated start, saddle point and product (gas phase, no zero-point energy; ±2 kJ/mol)

CCN(OP)C(C)=O → CC[NH+](O[PH-])C(C)=O ([1,3] hydrogen shift)

Reactant (Å):
C 1.503 -1.356 -1.079
C 1.201 0.095 -0.754
N -0.012 0.225 0.056
O 0.119 1.172 1.107
P 0.530 0.533 2.579
C -1.237 0.279 -0.584
C -2.382 0.844 0.207
O -1.342 -0.165 -1.710
H 2.420 -1.415 -1.664
H 0.693 -1.790 -1.658
H 1.635 -1.933 -0.166
H 2.001 0.534 -0.161
H 1.085 0.678 -1.668
H -0.352 -0.574 2.610
H 1.630 -0.275 2.195
H -3.296 0.661 -0.349
H -2.241 1.913 0.353
H -2.443 0.384 1.192

Transition state (Å), 204 kJ/mol above it:
C 1.304 -1.560 -0.990
C 1.213 -0.082 -0.666
N 0.032 0.214 0.177
O 0.219 1.385 0.953
P 0.458 0.754 2.595
C -1.271 0.277 -0.521
C -2.357 0.874 0.306
O -1.364 -0.184 -1.620
H 2.216 -1.739 -1.557
H 0.459 -1.892 -1.585
H 1.355 -2.149 -0.076
H 2.057 0.242 -0.063
H 1.146 0.534 -1.559
H 0.016 -0.462 1.128
H 1.856 0.523 2.445
H -3.310 0.657 -0.165
H -2.204 1.947 0.388
H -2.313 0.470 1.318

Product (Å), at +201 kJ/mol:
C 1.250 -1.606 -1.025
C 1.236 -0.138 -0.647
N 0.063 0.193 0.193
O 0.255 1.426 0.890
P 0.479 1.049 2.610
C -1.256 0.297 -0.526
C -2.357 0.769 0.358
O -1.305 0.020 -1.681
H 2.135 -1.804 -1.624
H 0.376 -1.877 -1.612
H 1.299 -2.233 -0.136
H 2.089 0.125 -0.025
H 1.200 0.517 -1.513
H -0.003 -0.464 1.025
H 1.884 0.838 2.497
H -3.306 0.512 -0.101
H -2.271 1.848 0.469
H -2.260 0.339 1.354

Bond lengths, start to saddle to product (Å; atoms in order): P5–H14 1.42, 1.96, 2.24; N3–H14 2.70, 1.17, 1.06